Calculated reactions, lowest barriers found (gas phase, no zero-point energy; products apart; ±0.7 kcal/mol)

{"reactant": "CC(C)C(C)(C)C(Br)C=S", "reactions_kcal_mol": [{"product": "CC(C)C(C)(C)[C@H]1S[C@@H]1Br", "barrier": 36.2, "reaction_energy": -1.9}, {"product": "CC(C)=C(C)C.S/C=C/Br", "barrier": 45.1, "reaction_energy": 25.4}, {"product": "C=C(C)C(C)C.S/C=C\\Br", "barrier": 48.6, "reaction_energy": 23.5}, {"product": "Br.CC(C)C(C)(C)C=C=S", "barrier": 61.5, "reaction_energy": 18.8, "type": "loss of hydrogen bromide"}, {"product": "C[C@H]1C[C@@H](S)[C@H](Br)C1(C)C", "barrier": 61.8, "reaction_energy": -16.7}, {"product": "CC(C)=C(Br)C=S.CCC", "barrier": 91.2, "reaction_energy": 18.6}]}

* * *

{"reactant": "CC[C@H]1N=C(N)[C@H](P)O1", "reactions_kcal_mol": [{"product": "CCC(O)/N=C(/N)C=P", "barrier": 46.3, "reaction_energy": 12.3}, {"product": "CCc1nc(N)co1.P", "barrier": 49.5, "reaction_energy": 11.5}, {"product": "C/C=C/N=C(/N)C(O)P", "barrier": 56.3, "reaction_energy": 16.6}, {"product": "CC/C=N\\C(N)C(=O)P", "barrier": 63.0, "reaction_energy": 16.7}, {"product": "CC.Nc1ncoc1P", "barrier": 75.4, "reaction_energy": 10.2, "type": "loss of ethane"}, {"product": "CCC(N=C=N)OCP", "barrier": 97.4, "reaction_energy": 23.4}]}